Lowest calculated barriers found (gas phase, no zero-point energy; relative to separate molecules; products apart, ions in contact; closed-shell steps only; from a machine-learned potential)

Reactant: C=CCC([O-])(F)OC
Product: C=[C-]CC(=O)F.CO
Barrier: 36 ± 1 kcal/mol
Reaction energy: 35 ± 1 kcal/mol

---

Reactant: O=C=N/N=C1/[C@@H]2NC[C@H]12
Product: O=C=N[N-]C1=CC[NH+]=C1
Barrier: 4 ± 1 kcal/mol
Reaction energy: -23 ± 2 kcal/mol

---

Reactant: CC(N)(O)S.O=CSC1=NC1
Product: CC(O)(S)NC=O.SC1=NC1
Barrier: 23 ± 1 kcal/mol
Reaction energy: -11 ± 1 kcal/mol

Reactant: CC(N)(O)S.O=CSC1=NC1
Product: C/N=C(\OC(C)(N)S)SC=O
Barrier: 62 ± 1 kcal/mol
Reaction energy: -35 ± 1 kcal/mol

---

Reactant: CC/N=C(C=O)/C=N/C#N
Product: C/C=N/C(=C\O)/C=N/C#N
Barrier: 31 ± 1 kcal/mol
Reaction energy: -12 ± 1 kcal/mol

Reactant: CC/N=C(C=O)/C=N/C#N
Product: C/C=[NH+]/C(=C\[O-])/C=N/C#N
Barrier: 50 ± 1 kcal/mol
Reaction energy: -12 ± 1 kcal/mol

Reactant: CC/N=C(C=O)/C=N/C#N
Product: N#CN/C=C(\C=O)N1CC1
Barrier: 96 ± 2 kcal/mol
Reaction energy: 10 ± 1 kcal/mol

---

Reactant: C=C1/C(=N\C)[C@H](Br)N(O)[Si@@H]1N
Product: C=NC1=C(C)[Si@@H](N)N(O)[C@H]1Br
Barrier: 35 ± 1 kcal/mol
Reaction energy: -3 ± 1 kcal/mol

Reactant: C=C1/C(=N\C)[C@H](Br)N(O)[Si@@H]1N
Product: C=C1/C(=N\C)C(Br)[NH+]([O-])[SiH]1N
Barrier: 54 ± 1 kcal/mol
Reaction energy: 33 ± 1 kcal/mol

Reactant: C=C1/C(=N\C)[C@H](Br)N(O)[Si@@H]1N
Product: C=C1/C(=N\C)C(Br)=N[SiH]1N.O
Barrier: 68 ± 1 kcal/mol
Reaction energy: -23 ± 1 kcal/mol

---

Reactant: CO/C(O)=C/[SiH](C)C
Product: C.COC(=O)/C=[SiH]/C
Barrier: 43 ± 1 kcal/mol
Reaction energy: 23 ± 1 kcal/mol

Reactant: CO/C(O)=C/[SiH](C)C
Product: CO.C[SiH](C)C=C=O
Barrier: 45 ± 1 kcal/mol
Reaction energy: 11 ± 1 kcal/mol

Reactant: CO/C(O)=C/[SiH](C)C
Product: COC(=O)C[SiH](C)C
Barrier: 45 ± 1 kcal/mol
Reaction energy: -23 ± 1 kcal/mol

Reactant: CO/C(O)=C/[SiH](C)C
Product: CO.C[SiH](C)C#CO
Barrier: 84 ± 1 kcal/mol
Reaction energy: 41 ± 1 kcal/mol

---

Reactant: CN(O)C(=O)O.CN1CC(=O)S1
Product: CN(S)CC(=O)ON(C)C(=O)O
Barrier: 34 ± 1 kcal/mol
Reaction energy: -21 ± 1 kcal/mol

---

Reactant: C=C([SiH3])C=N
Product: C=C=CN[SiH3]
Barrier: 36 ± 1 kcal/mol
Reaction energy: 7 ± 1 kcal/mol

Reactant: C=C([SiH3])C=N
Product: C=C([SiH2-])C=[NH2+]
Barrier: 48 ± 1 kcal/mol
Reaction energy: 46 ± 2 kcal/mol

Reactant: C=C([SiH3])C=N
Product: [SiH3]C1=CNC1
Barrier: 48 ± 1 kcal/mol
Reaction energy: 19 ± 1 kcal/mol

Reactant: C=C([SiH3])C=N
Product: N=CC1C[SiH2]1
Barrier: 76 ± 2 kcal/mol
Reaction energy: 9 ± 1 kcal/mol

---

Reactant: CC(C)(O)C(N)(N)O
Product: CC(C)(O)C(N)=O.N
Barrier: 38 ± 1 kcal/mol
Reaction energy: -2 ± 1 kcal/mol

Reactant: CC(C)(O)C(N)(N)O
Product: CC(C)(O)C(=N)O.N
Barrier: 55 ± 1 kcal/mol
Reaction energy: 12 ± 1 kcal/mol

Reactant: CC(C)(O)C(N)(N)O
Product: C=C(C)C(N)(N)O.O
Barrier: 73 ± 1 kcal/mol
Reaction energy: 20 ± 1 kcal/mol

Reactant: CC(C)(O)C(N)(N)O
Product: CC(C)O.NC(N)=O
Barrier: 75 ± 1 kcal/mol
Reaction energy: -3 ± 1 kcal/mol

Reactant: CC(C)(O)C(N)(N)O
Product: CC(C)(O)C(=N)N.O
Barrier: 86 ± 1 kcal/mol
Reaction energy: 9 ± 1 kcal/mol

---

Reactant: C=NC(F)CF.NC(=S)CF
Product: N=C(CF)SCNC(F)CF
Barrier: 15 ± 1 kcal/mol
Reaction energy: -10 ± 1 kcal/mol

Reactant: C=NC(F)CF.NC(=S)CF
Product: N/C(=C\F)SCNC(F)CF
Barrier: 27 ± 1 kcal/mol
Reaction energy: -3 ± 1 kcal/mol

Reactant: C=NC(F)CF.NC(=S)CF
Product: NC(CF)SC/N=C(\F)CF
Barrier: 32 ± 1 kcal/mol
Reaction energy: -5 ± 1 kcal/mol

---

Reactant: CNN(S)C(C)(O)C(=O)CO
Product: C=O.CNN(S)C(C)(O)C=O
Barrier: 113 ± 1 kcal/mol
Reaction energy: 28 ± 1 kcal/mol

---

Reactant: C=C(N)OS.CP1C=CC1S
Product: CP1[C@H](CC(=N)OS)C[C@@H]1S
Barrier: 25 ± 1 kcal/mol
Reaction energy: -36 ± 1 kcal/mol